Easiest reactions found, calculated (electronic energies, gas phase; products apart; ±3 kJ/mol)

C=N[C@](C)(N)O[C@@H](C)N
* C/N=C(/C)N.CC(N)=O, Ea = 182 kJ/mol, ΔE -71 kJ/mol
* CC(N)O.[CH]/N=C(/C)N, Ea = 217 kJ/mol, ΔE 201 kJ/mol
* C=NC(C)(N)O.CC=N, Ea = 223 kJ/mol, ΔE 57 kJ/mol
* C=NC(C)=N.CC(N)O, Ea = 236 kJ/mol, ΔE 57 kJ/mol


CC(F)(/C=C/N)C(=N)F
* C/C(=C/C(N)F)C(=N)F, Ea = 171 kJ/mol, ΔE -8 kJ/mol
* CC(F)(C#N)/C=C/N.F, Ea = 223 kJ/mol, ΔE 23 kJ/mol
* C=C(/C=C/N)C(=N)F.F, Ea = 228 kJ/mol, ΔE 41 kJ/mol
* C/C(=C/C=N)C(=N)F.F, Ea = 230 kJ/mol, ΔE 42 kJ/mol
* C[C@]1(F)[C@@H](C=N)[C@@]1(N)F, Ea = 271 kJ/mol, ΔE 83 kJ/mol
* C[C@]1(F)C[C@H](N)N=C1F, Ea = 273 kJ/mol, ΔE -45 kJ/mol
* C/C(F)=C\CN.N#CF, Ea = 297 kJ/mol, ΔE 172 kJ/mol
* C[C@]1(F)[C@H](C=N)[C@]1(N)F, Ea = 304 kJ/mol, ΔE 83 kJ/mol
* C[C@]1(F)[C@@H]2[C@H](N)N[C@@]21F, Ea = 304 kJ/mol, ΔE 163 kJ/mol
* CC(F)/C=C/N.N#CF, Ea = 441 kJ/mol, ΔE 150 kJ/mol